Calculated relative energies of isomers, kcal/mol (electronic energies, gas phase; best shapes found)

CC1=[NH+]C2O[BH-]2C1=O  0.0
CC1=[O+][BH-](C=N)C1=O  7.7 ± 0.7
CC12NC3[BH-](C1=O)[O+]32  24.8 ± 0.6

C#CC(CNC(C)=O)N=C=O  0.0
C#C[C@H]1NC(=O)[C@@H]1NC(C)=O  7.2 ± 0.8
C#C[C@H]1NC(=O)[C@@H]1/N=C(\C)O  18.5 ± 0.8
C=C1[C@@H]2[C@@H](NC(C)=O)C(=O)N12  24.9 ± 0.8
C#C/C=[NH+]/C([O-])=C/NC(C)=O  39.2 ± 2.1
C#CC([CH-]/[NH+]=C(/C)O)N=C=O  58.5 ± 0.8